Calculated reactions, lowest barriers found (electronic energies, gas phase; reactants and products apart; ±0.7 kcal/mol)

Start: C#CB(O)O.C=CC=C

| product | barrier (kcal/mol) | reaction energy (kcal/mol) | kind |
|---|---|---|---|
| OB(O)C1=CCC=CC1 | 26.2 | -51.1 | [4+2] cycloaddition |
| C=C=CCC(=C)B(O)O | 44.9 | -16.4 | addition |
| C#CB(O)OCCC=C | 61.9 | -8.8 | addition |

* * *

Start: C[C@@]1(O)CO[C@](O)(S)P1O

| product | barrier (kcal/mol) | reaction energy (kcal/mol) | kind |
|---|---|---|---|
| CC(O)(CO)P(O)C(O)=S | 36.5 | -5.0 |  |
| CC1(O)COC(=O)P1O.S | 39.5 | -0.1 | loss of hydrogen sulfide |
| CC(O)(CO)P(O)C(=O)S | 40.1 | -5.4 |  |
| CC1(O)COC(=O)P1S.O | 40.1 | -4.8 | loss of water |
| CC1(O)COC(=S)P1O.O | 41.9 | 3.5 | loss of water |